Ring closure (ring of 6), calculated barrier and reaction energy (gas phase, electronic energies; closed-shell steps only)

barrier, reaction energy in kcal/mol
C=CC(=O)C(=C)/N=C(\C)C=C | C=CC(=O)C1=NC(C)=CCC1 | 48.4 ± 2.2 | -22.5 ± 0.8
O=C(/C=C(\[O-])CCl)Cc1ccc(C(F)(F)F)cc1 | O=C(CCl)[C@@H]1C(=O)CC2=C[C@H]1C(C(F)(F)F)=C[CH-]2 | 78.3 ± 1.3 | 73.5 ± 1.3
CCCC(=C=O)C#CC=N | CCCC1=C=C=CNC1=O | 56.8 ± 0.7 | 3.3 ± 0.7
C=C/C(=C\C#CC(C)C)CC | CCC1=CCC(C(C)C)=C=C1 | 41.3 ± 0.4 | 12.8 ± 0.5
C=C=C1CN([SiH3])C(CN)O1 | C=C1[NH2+]CC2O[C-]1CN2[SiH3] | 46.4 ± 0.7 | 41.8 ± 0.7
C=C(O)/C=C(/Cl)C=O | OC1=CC(Cl)=COC1 | 27.7 ± 0.6 | -1.4 ± 0.6
N=C=C=C1CP(F)C1=S | FP1CC2=C1SNC#C2 | 34.5 ± 0.7 | 29.9 ± 0.6